Calculated reaction energies (gas phase, no zero-point energy; products apart; closed-shell steps only; machine-learned potential, ±0.6 kcal/mol)

Reactant: CC1=C([SiH3])SCN(C)C1
Product: C=C(C)C([SiH3])=S.C=NC
Reaction energy: 34.6 kcal/mol

Reactant: CC1=C([SiH3])SCN(C)C1
Product: [CH2-]/[N+](C)=C\C(C)=C(\[SiH3])S
Reaction energy: 38.2 kcal/mol

Reactant: CC1=C([SiH3])SCN(C)C1
Product: C=C(CN(C)C)C([SiH3])=S
Reaction energy: 19.7 kcal/mol

Reactant: CC1=C([SiH3])SCN(C)C1
Product: C=NCC(C)(C)C([SiH3])=S
Reaction energy: 13.3 kcal/mol

Reactant: CC1=C([SiH3])SCN(C)C1
Product: C/C(=C/N(C)C)C([SiH3])=S
Reaction energy: 14.4 kcal/mol


Reactant: NC/N=C(/Br)C=O
Product: OC1NCN=C1Br
Reaction energy: -11.3 kcal/mol


Reactant: C/C(N)=C(/C)C#C[SiH2]Br
Product: CC(=N)C(C)C#C[SiH2]Br
Reaction energy: 4.9 kcal/mol

Reactant: C/C(N)=C(/C)C#C[SiH2]Br
Product: CC(=C=C=[SiH2])C(C)(N)Br
Reaction energy: 62.0 kcal/mol

Reactant: C/C(N)=C(/C)C#C[SiH2]Br
Product: CC1=C(N)C/C1=C\[SiH2]Br
Reaction energy: -0.2 kcal/mol